Loss of hydrogen fluoride: 6 computed examples (electronic energies, gas phase; products apart, ions in contact; closed-shell steps only; ±0.6 kcal/mol)

(reaction energy; kcal/mol)
C[C@H]1C(S)=C1[C@H](C)F>>C/C=C1/C(=S)C1C.F  5.6
CC1=NC[C@H](F)[Si@H]1C>>CC1=NC=C[SiH]1C.F  5.4
O=C[C@H]1C(=O)N[C@@H]1C(F)F>>F.O=CC1C(=O)N/C1=C/F  25.4
C#CCCC([O-])(F)F>>C#CC/C=C(\[O-])F.F  4.5
NC(F)C1=CN1>>F.N=CC1=CN1  11.5
O=C1CC(C(F)(F)F)N1>>F.O=C1CC(=C(F)F)N1  35.4